Partners for C=CCN=C=N: lowest calculated barriers found (electronic energies, gas phase; relative to separate molecules; closed-shell steps only; from a machine-learned potential)

barrier and reaction energy in kJ/mol
hydrogen bromide → C=CCNC(=N)Br   42 ± 2   -88 ± 2
hydrogen chloride → C=CC/N=C(/N)Cl   43 ± 2   -78 ± 2
formonitrile oxide → N=C=NCC1C=NOC1   58 ± 3   -188 ± 3
cyclopentadiene → N=C=NC[C@@H]1C[C@H]2C=C[C@@H]1C2   84 ± 3   -121 ± 3
vinyl alcohol → CC(CC=O)CN=C=N   115 ± 3   -147 ± 3
pyridine → N=C=NC[C@@H]1C[C@H]2C=C[C@@H]1N=C2   119 ± 4   -31 ± 4
nitrone → C[N+](C)([O-])C/C=C/N=C=N   135 ± 9   -28 ± 3
phenol → N=C=NCCCC1C=CC=CC1=O   142 ± 4   -30 ± 4
1,3-butadiene → C=CC/N=C1\CC=CCN1   153 ± 3   -143 ± 3
furan → C=CCN(C#N)C1CC=CO1   157 ± 3   -45 ± 3
water → C=CC/N=C(/N)O   161 ± 2   -93 ± 2
aniline → C=CCN(C#N)C1C=C(N)C=CC1   169 ± 4   40 ± 4
dimethylamine → CC(CN=C=N)N(C)C   187 ± 3   -97 ± 3
hydroxylamine → CC(CN=C=N)NO   192 ± 2   -107 ± 2
phosphine → CC(P)CN=C=N   195 ± 2   -111 ± 2
trimethylamine → CCC(CN=C=N)N(C)C   320 ± 3   -109 ± 3